Computed activation energies (gas phase, no zero-point energy; relative to separate molecules; closed-shell steps only; from a machine-learned potential)

CCN.CS
→ CCSC.N: barrier 284 ± 1 kJ/mol
→ CCNC.S: barrier 292 ± 2 kJ/mol
→ C=S.CCN.[H][H]: barrier 386 ± 8 kJ/mol